Computed reactant, transition state and product (gas phase, electronic energies; ±9 kJ/mol)

CNCS/C=C(\N=O)N=S → CNCO/N=C(\C=S)N=S ([1,5] shift of a group)

17
reactant, positions in Å
C -1.45 0.88 -2.62
N -1.68 0.18 -1.37
C -0.52 -0.28 -0.72
S 0.53 1.15 -0.09
C 0.98 0.77 1.50
C 1.32 -0.45 2.04
N 1.93 -1.51 1.32
O 1.74 -1.54 0.12
N 1.42 -0.49 3.42
S 1.43 -1.91 4.12
H -0.85 1.79 -2.51
H -2.40 1.14 -3.07
H -0.92 0.21 -3.30
H -2.28 0.71 -0.75
H 0.10 -0.86 -1.39
H -0.75 -0.87 0.17
H 1.02 1.61 2.18

17
transition state, 95 kJ/mol above the reactant
C -1.52 0.41 -2.43
N -1.39 -0.35 -1.19
C -0.35 -1.02 -0.87
S 0.83 1.77 -0.34
C 0.88 1.40 1.27
C 1.20 0.19 1.94
N 1.99 -0.83 1.40
O 1.93 -0.99 0.16
N 1.00 0.17 3.28
S 1.01 -1.28 3.98
H -0.54 0.81 -2.68
H -2.21 1.22 -2.28
H -1.88 -0.25 -3.22
H -2.12 -0.24 -0.49
H 0.46 -1.13 -1.58
H -0.31 -1.52 0.09
H 0.65 2.18 1.99

17
product, -43 kJ/mol relative to the reactant
C -1.12 -1.06 -2.01
N -0.26 -1.78 -1.08
C 0.97 -1.13 -0.80
S 0.60 3.21 -0.26
C 0.57 2.59 1.23
C 0.19 1.24 1.63
N 0.31 0.11 0.99
O 0.83 0.22 -0.25
N -0.24 1.15 2.96
S -1.36 0.11 3.33
H -0.61 -0.98 -2.97
H -1.39 -0.06 -1.67
H -2.03 -1.64 -2.16
H -0.74 -1.99 -0.22
H 1.53 -0.96 -1.71
H 1.55 -1.71 -0.08
H 0.81 3.22 2.09

Changing bonds at start, saddle and product (Å; atoms numbered as listed): C3–S4 1.88, 3.07, 4.39; C3–O8 2.72, 2.49, 1.47